Computed barriers for different R in [R]c1ccco1 with hydrogen bromide (addition) (gas phase, electronic energies; relative to separate molecules; lowest routes found; from a machine-learned potential)

R = oxiranyl: Br.c1coc(C2CO2)c1 → Br[C@@H]1C=C([C@@H]2CO2)OC1

| R | barrier (kcal/mol) | reaction energy (kcal/mol) |
|---|---|---|
| fluoro | 22.7 ± 0.5 | -7.1 ± 0.5 |
| 4-chlorophenyl | 22.9 ± 0.9 | -3.8 ± 0.9 |
| methoxymethyl | 24.1 ± 0.7 | -3.8 ± 0.7 |
| oxiranyl | 25.9 ± 0.6 | -3.7 ± 0.7 |
| 4-cyanophenyl | 26.0 ± 1.0 | -3.1 ± 1.0 |
| dimethylphosphino | 26.4 ± 0.6 | -3.1 ± 0.6 |
| fluoromethyl | 26.9 ± 0.6 | -3.5 ± 0.6 |
| H | 28.1 ± 0.5 | -3.1 ± 0.5 |
| chloromethyl | 29.2 ± 0.6 | -3.8 ± 0.6 |
| silyl | 29.5 ± 0.5 | -2.0 ± 0.5 |